Computed reactions and their energies (electronic energies, gas phase; products apart; closed-shell steps only; from a machine-learned potential, ±0.7 kcal/mol)

reactant: C[C@H]1C(=O)CN=CO[C@@H]1O
product: CC(C=O)C(=O)CNC=O
reaction energy: -11.3 kcal/mol

reactant: C[C@H]1C(=O)CN=CO[C@@H]1O
product: CC(C=O)C(=O)C/N=C\O
reaction energy: +2.0 kcal/mol

reactant: C[C@H]1C(=O)CN=CO[C@@H]1O
product: C[C@@H]1[C@@H]2OC=NC[C@@]1(O)O2
reaction energy: +8.8 kcal/mol

reactant: C[C@H]1C(=O)CN=CO[C@@H]1O
product: CC1=COC=NCC1=O.O
reaction energy: +14.1 kcal/mol

reactant: C[C@H]1C(=O)CN=CO[C@@H]1O
product: C[C@]12C(=O)CN1CO[C@@H]2O
reaction energy: +12.1 kcal/mol

reactant: C[C@H]1C(=O)CN=CO[C@@H]1O
product: C=NCC(=O)C(C)C(=O)O
reaction energy: -9.0 kcal/mol

reactant: C[C@H]1C(=O)CN=CO[C@@H]1O
product: CC1=C(O)CN=COC1O
reaction energy: +11.9 kcal/mol

reactant: C[C@H]1C(=O)CN=CO[C@@H]1O
product: CCC(=O)C/N=C\OC=O
reaction energy: -1.4 kcal/mol

---

reactant: C[C@H]1C[C@]1(C)SO/C=C/Cl
product: CC(=S)[C@@H](C)C[C@H](Cl)C=O
reaction energy: -37.9 kcal/mol

reactant: C[C@H]1C[C@]1(C)SO/C=C/Cl
product: CC(=S)C[C@H](C)[C@@H](Cl)C=O
reaction energy: -37.2 kcal/mol

reactant: C[C@H]1C[C@]1(C)SO/C=C/Cl
product: C=C1CC1C.SO/C=C/Cl
reaction energy: +41.3 kcal/mol

---

reactant: CN1C=NC(C)(C)N1
product: CN1C=[NH+]C(C)(C)[N-]1
reaction energy: +21.7 kcal/mol

reactant: CN1C=NC(C)(C)N1
product: CC(C)=NC(C)N=N
reaction energy: +13.4 kcal/mol

reactant: CN1C=NC(C)(C)N1
product: CN1[C]NC(C)(C)N1
reaction energy: +20.6 kcal/mol

reactant: CN1C=NC(C)(C)N1
product: C=N/C=N\C(C)(C)N
reaction energy: -1.4 kcal/mol

reactant: CN1C=NC(C)(C)N1
product: [C-]#[N+]C(C)(C)NNC
reaction energy: +21.8 kcal/mol

reactant: CN1C=NC(C)(C)N1
product: C.Cc1ncn(C)n1
reaction energy: -18.5 kcal/mol

reactant: CN1C=NC(C)(C)N1
product: CC1(C)N=CNCN1
reaction energy: -22.0 kcal/mol